Isomers by computed energy, kJ/mol (gas phase, no zero-point energy; best shapes found)

isomer,energy
CC1=CC(=O)C(=S)S1,0
C=C1CC(=O)C(=S)S1,27 ± 2
C=C1CSC(=S)C1=O,29 ± 2
O=C1C=CCSC1=S,40 ± 2
O=C1C(=S)S[C@@H]2C[C@H]12,58 ± 2
OC1=C2CC2SC1=S,177 ± 2
O[C@@]12C(=S)S[C@H]3[C@@H]1[C@H]32,190 ± 2
O=C(C(=S)S)C1C=C1,233 ± 2
O=C=C(S)SC1C=C1,288 ± 2

isomer,energy
C=C=NC(C)=O,0
C#CNC(C)=O,23 ± 2
C#C/N=C(\C)O,52 ± 2
Cc1[nH+][c-]co1,100 ± 2
C#COC(C)=N,119 ± 2
C#CNC(=C)O,120 ± 2

isomer,energy
CSC1=CN=CCN1C,0
CNC1C=NC=C1SC,9 ± 3
C=NC1CNC=C1SC,12 ± 3
CSC1=CNC=CN1C,21 ± 3
CS[C@@]12C=NC[C@@H]1N2C,58 ± 3
[C-]#[N+]C[C@H]1[C@H](SC)N1C,129 ± 3
CS[C@@]12[C]NC[C@@H]1N2C,187 ± 3

isomer,energy
C=C(C=N)CC(N)Cl,0
C=C(/C=N/N)CCCl,84 ± 2
C=C1C[C@@H](Cl)[C@@H]1NN,155 ± 2

isomer,energy
C/N=C\C#CC1=C(S)C1=O,0
CN1C=C1C#CC(S)=C=O,160 ± 3
CN1C=C1C#CC1SC1=O,164 ± 3
CN1C2=C=C=C(S)C(=O)C21,199 ± 3
CN1C2=C=C3C(S)=C3OC21,402 ± 3

isomer,energy
C=CC1=C(C)CCO1,0
C=C1CCO/C1=C\C,7 ± 1
CC=C=C(C)CC=O,69 ± 1
CC1CC2=C1OCC2,116 ± 1

isomer,energy
NC(=O)NN=C(N)N,0
NC1N=NC(N)(N)O1,110 ± 2
N=NC(N)OC(=N)N,152 ± 2
N=C(N)/N=N\C(N)O,172 ± 2

isomer,energy
CC/C=N/C(Cl)CC,0
CC/C=N/C(C)CCl,5 ± 2
C/C=C/NC(C)CCl,24 ± 2

isomer,energy
CCC1=NC(=N)NC1C,0
CC/C(=N\C#N)C(C)N,71 ± 3
C/C=C(/N=C=N)C(C)N,115 ± 3
C[C@@H]1C(=N)N=C1[C@H](C)N,135 ± 3
C=C[C@@]1([C@@H](C)N)N=C1N,193 ± 3

isomer,energy
C[C@@H]1[C@H]2C=C[C@@H]1C[C@H]2C,0
C=C[C@@H]1C(C)=CC[C@H]1C,8 ± 2
C[C@@H]1C=C[C@]2(C)[C@H]1[C@@H]2C,33 ± 2